Isomers by computed energy, kcal/mol (gas phase, no zero-point energy; best shapes found; from a machine-learned potential, ±0.6 kcal/mol)

isomer,energy
CCN1CCC(NCO)C1=S,0.0
CCN1CCC(CNO)C1=S,29.2
CCN1CC[C@@H]2CN(O)[C@@]21S,54.5
C=CC(CNO)/C(S)=N/CC,59.1

---

isomer,energy
COC(=O)CCP,0.0
COC1(OP)CC1,33.2
CC/C(OC)=[O+]\[PH-],43.6

---

isomer,energy
CNC1=CCC(=O)C1Cl,0.0
C/N=C1/CCC(=O)C1Cl,3.0
C/N=C1/CC=C(O)C1Cl,9.2
C=N/C(=C/Cl)CCC=O,22.3
C=N[C@@]12CC[C@]1(O)[C@@H]2Cl,42.4

---

isomer,energy
C/C(=N\CBr)C1=NCC(C)C1,0.0
C=NC(=C/CC)/C(C)=N/CBr,25.7
C=NC(/C=C/C)/C(C)=N/CBr,28.1

---

isomer,energy
C/C(S)=C1\CCOC1N,0.0
C=C(S)/C(=C\C)C(N)O,10.8
C=C/C(=C(\C)S)C(N)O,11.6
C[C@@]1(S)CC=C1[C@H](N)O,17.7

---

isomer,energy
C=C(Br)/C(F)=N\C#CCl,0.0
FC1=C(Br)CC(Cl)=C=N1,4.2
C=C=C(F)N=C=C(Cl)Br,13.6

---

isomer,energy
OCSN[Si](F)(Cl)CBr,0.0
OSCN[Si](F)(Cl)CBr,1.1
OSCNC[Si](F)(Cl)Br,2.9

---

isomer,energy
C=C(C)C(=C)[SiH2]O,0.0
C=CC1CO[SiH2]C1,0.8
C=C1[SiH2]OCC1C,1.0
C=C([SiH]=O)C(C)C,9.4
C=CCO[SiH2]C=C,18.7
C=C([SiH3])C(C)C=O,35.2

---

isomer,energy
C[C@@H]1CN(N=C=O)[C@@H](O)[C@@H]1Br,0.0
C[C@H](CNN=C=O)[C@@H](Br)C=O,7.7
C[C@H](C/N=N/C=O)[C@@H](Br)C=O,17.7

---

isomer,energy
S/C=C1/N=CO[SiH2]1,0.0
S=CC1=NCO[SiH2]1,6.2
S=C=C1NCO[SiH2]1,19.3
[SH+]=CC1=NCO[SiH-]1,48.1
S=CC1=NC[OH+][SiH-]1,57.3